Isomers by computed energy, kcal/mol (gas phase, no zero-point energy; best shapes found; machine-learned potential)

| isomer | energy |
|---|---|
| C=C(O)/C(C)=C/N | 0 |
| C=C(C)/C(O)=C/N | 1 ± 1 |
| C[C@@H]1C[C@@]1(O)C=N | 10 ± 1 |
| CC1(CN)CC1=O | 21 ± 1 |
| CC1(C)C(=O)C1N | 22 ± 1 |
| C[C@@]12C[C@@]1(O)[C@H]2N | 38 ± 1 |
| C/C(=C/N)C[C]O | 48 ± 1 |

| isomer | energy |
|---|---|
| C/C=C\P(N)C(=N)C(=O)F | 0 |
| CCC1N=C(C(=O)F)P1N | 3 ± 1 |
| CCC1NP1C(=N)C(=O)F | 11 ± 1 |
| CC1C=P(N)=C(C(=O)F)N1 | 26 ± 2 |

| isomer | energy |
|---|---|
| Cc1ncc[nH]1 | 0 |
| CC1=NCC=N1 | 14 ± 1 |
| CC1N=CC=N1 | 18 ± 1 |
| C=C1N=CCN1 | 26 ± 1 |
| C=C1NC=CN1 | 28 ± 1 |

| isomer | energy |
|---|---|
| N=C(N)C(O)C(=O)C=S | 0 |
| NC(/C=C(\O)C=S)=N\O | 23 ± 1 |
| N/C(=C/C(=O)C=S)NO | 30 ± 1 |
| N=C(CC(=O)C=S)NO | 37 ± 1 |
| NC1(/C=C(\O)C=S)NO1 | 48 ± 1 |
| N=C(NO)[C@@H]1C(=O)[C@@H]1S | 61 ± 1 |
| N=C(/C=C(\[O-])C=[SH+])NO | 74 ± 2 |